Calculated relative energies of isomers, kJ/mol (gas phase, no zero-point energy; best shapes found; from a machine-learned potential, ±3 kJ/mol)

| isomer | energy |
|---|---|
| C=CC(=S)/C(N)=C(\C)CF | 0 |
| C=C/C(S)=C(\N)C(=C)CF | 8 |
| C=C(CF)C1(N)S/C1=C\C | 24 |